Easiest reactions found, calculated (gas phase, electronic energies; relative to separate molecules; products apart, ions in contact; closed-shell steps only; machine-learned potential)

**Sc1ccccc1**

| product | barrier (kcal/mol) | reaction energy (kcal/mol) | kind |
|---|---|---|---|
| C1=C[C@@H]2S[C@@H]2C=C1 | 63.3 ± 2.1 | 27.1 ± 0.5 |  |
| S=C1C=CC=CC1 | 65.1 ± 0.5 | 24.0 ± 0.5 | [1,3] hydrogen shift |
| S=C1C=CCC=C1 | 88.2 ± 0.5 | 20.6 ± 0.5 | [1,5] hydrogen shift |
| SC1=C=CC=CC1 | 107.5 ± 0.5 | 73.0 ± 0.5 |  |
| C1=CCC2SC2=C1 | 119.5 ± 2.1 | 51.1 ± 0.5 |  |

**CS(C)(=O)=O**

| product | barrier (kcal/mol) | reaction energy (kcal/mol) | kind |
|---|---|---|---|
| C=S(C)(=O)O | 63.2 ± 0.3 | 46.4 ± 0.4 | [1,3] hydrogen shift |

**CC(=O)[NH+]=C(C)C**

| product | barrier (kcal/mol) | reaction energy (kcal/mol) | kind |
|---|---|---|---|
| CC1=[NH+]C(C)(C)O1 | 32.7 ± 0.5 | 10.5 ± 0.5 | ring closure (ring of 4) |
| CC(C)/[NH+]=C1\CO1 | 69.4 ± 0.5 | 40.3 ± 0.5 |  |
| C=C(O)[NH+]=C(C)C | 75.8 ± 0.6 | 12.2 ± 0.5 | [1,3] hydrogen shift |
| C.CC#N.CC#[O+] | 93.7 ± 0.5 | 33.0 ± 0.5 |  |

**C=C=C=C(Br)C(=C=NC)C#N**

| product | barrier (kcal/mol) | reaction energy (kcal/mol) | kind |
|---|---|---|---|
| C/N=C1\CC#CC(Br)=C1C#N | 38.5 ± 0.8 | 6.2 ± 0.8 | ring closure (ring of 6) |
| C=C=C=C(Br)/C(C#N)=C\N=C | 76.7 ± 0.8 | -2.4 ± 0.8 | [1,3] hydrogen shift |

**CS(=O)(=O)CC(F)(F)F**

| product | barrier (kcal/mol) | reaction energy (kcal/mol) | kind |
|---|---|---|---|
| CS(=O)(O)=CC(F)(F)F | 58.3 ± 0.6 | 40.2 ± 0.6 | [1,3] hydrogen shift |
| C=S(=O)(O)CC(F)(F)F | 64.0 ± 0.6 | 46.1 ± 0.6 | [1,3] hydrogen shift |
| CS(=O)(=O)C=C(F)F.F | 72.4 ± 0.6 | 31.2 ± 0.6 | loss of hydrogen fluoride |
| C=C(F)F.CS(=O)(=O)F | 87.5 ± 0.6 | 22.7 ± 0.6 |  |
| CS(=O)(=O)C(F)(F)CF | 98.8 ± 0.7 | 19.4 ± 0.6 |  |
| C=S(C)(=O)OC(F)(F)F | 103.8 ± 0.6 | 47.5 ± 0.6 | [1,3] shift of a group |

**C=C1C=C[C@@H]1O[Si@H](C)C#CF**

| product | barrier (kcal/mol) | reaction energy (kcal/mol) | kind |
|---|---|---|---|
| C=C=C/C=C/O[SiH](C)C#CF | 32.7 ± 0.8 | 1.4 ± 0.8 | ring opening |
| CC1=CC=C1O[SiH](C)C#CF | 84.8 ± 0.8 | 27.5 ± 0.8 | [1,5] hydrogen shift |
| C[SiH](C#CF)OCC1=CC=C1 | 85.7 ± 2.1 | 37.0 ± 0.8 | [1,5] shift of a group |

**C=[B-]1C[O+]=C1C.[O+]#C[BH2-]Cl**

| product | barrier (kcal/mol) | reaction energy (kcal/mol) | kind |
|---|---|---|---|
| C=[B-]1C[O+](C(=O)BCl)C1C | 23.1 ± 0.7 | 12.5 ± 0.7 | addition |

**CC(=O)OC(O)[SiH3]**

| product | barrier (kcal/mol) | reaction energy (kcal/mol) | kind |
|---|---|---|---|
| CC(=O)O.O=C[SiH3] | 21.6 ± 0.5 | 15.1 ± 0.5 | loss of acetic acid |
| C[C@@H]1O[SiH2][C@@H](O)O1 | 50.5 ± 0.6 | -18.0 ± 0.5 |  |
| CC(=O)O.OC=[SiH2] | 54.6 ± 0.5 | 37.9 ± 0.5 | loss of acetic acid |

**C[C@@]1(S)CCC[C@H](N)N1**

| product | barrier (kcal/mol) | reaction energy (kcal/mol) | kind |
|---|---|---|---|
| C[C@@]1([S-])CCC[C@H](N)[NH2+]1 | 31.3 ± 0.6 | 17.4 ± 0.6 | [1,3] hydrogen shift |
| CC(N)(S)CCCC=N | 62.5 ± 0.6 | 12.9 ± 0.6 |  |
| C=C1CCCC(N)N1.S | 70.9 ± 0.6 | 17.6 ± 0.6 | loss of hydrogen sulfide |
| CC(N)(S)CC/C=C/N | 75.3 ± 0.7 | 14.9 ± 0.6 |  |

**C[C@@H](S)[C@@H](C)C1CCC1**

| product | barrier (kcal/mol) | reaction energy (kcal/mol) | kind |
|---|---|---|---|
| C/C=C(\C)C1CCC1.S | 66.6 ± 0.7 | 19.2 ± 0.7 | loss of hydrogen sulfide |
| CCC[C@@H]1S[C@H](C)[C@H]1C | 70.6 ± 2.1 | -11.0 ± 0.6 |  |
| CCC[C@H]1C[C@@H](S)[C@H]1C | 86.4 ± 2.1 | -0.6 ± 0.6 |  |
| C.CC(C=S)C1CCC1 | 91.1 ± 2.1 | 18.6 ± 0.6 | loss of methane |

**N#CCCCl.[CH2-][S+](C)C**

| product | barrier (kcal/mol) | reaction energy (kcal/mol) | kind |
|---|---|---|---|
| C[S+](C)[CH-]C(=N)CCCl | 45.9 ± 0.7 | -19.5 ± 0.6 | addition |

**CCO[C@@H](C)[C@H](O)CC**

| product | barrier (kcal/mol) | reaction energy (kcal/mol) | kind |
|---|---|---|---|
| C=CC(O)CC.CCO | 68.1 ± 0.4 | 20.2 ± 0.4 | loss of ethanol |
| C/C=C/C(C)OCC.O | 73.5 ± 0.4 | 14.2 ± 0.4 | loss of water |
| CC/C=C(/C)OCC.O | 74.4 ± 0.4 | 12.8 ± 0.4 | loss of water |
| CC.CCOC(C)C=O | 92.8 ± 0.4 | 16.5 ± 0.4 | loss of ethane |
| CCO[C@H](O)[C@@H](C)CC | 100.1 ± 0.4 | -4.6 ± 0.4 |  |